Calculated reactions (gas phase, electronic energies; products apart, ions in contact; closed-shell steps only)

O=C1[C@H](Cc2ccccc2)C[CH2:1][C@H:2]1[SH:3] → O=C(C(Cc1ccccc1)C[CH3:1])[CH:2]=[S:3] (rearrangement): broken C1-C2, S3-H4; formed C1-H4; activation energy 81.1 ± 1.0 kcal/mol, ΔE = 19.3 ± 1.0 kcal/mol

O=[C:1]1[C@H](Cc2ccccc2)C[CH2:2][C@H:3]1S → O=[CH:1]C(Cc1ccccc1)C/[CH:2]=[CH:3]\S (rearrangement): broken C1-C3, C2-H4; formed C1-H4; activation energy 90.8 ± 1.0 kcal/mol, ΔE = 22.7 ± 1.0 kcal/mol

O=[C:1]1[C@H](Cc2ccccc2)CC[C@H:2]1[SH:3] → O=[C:1]1C(Cc2ccccc2)CC[CH2:2][S:3]1 (rearrangement): broken C1-C2, S3-H4; formed C1-S3, C2-H4; activation energy 91.8 ± 2.2 kcal/mol, ΔE = -4.8 ± 1.0 kcal/mol

O=C1[C@H](S)C[CH2:1][C@H]1Cc1c[cH:3]cc[cH:2]1 → O=C1[C@H](S)C[C@@H:1]2[C@H]1CC1=C[CH2:3]C=C[C@@H:2]12 (rearrangement): broken C1-H4; formed C1-C2, C3-H4; activation energy 103.0 ± 1.0 kcal/mol, ΔE = 19.1 ± 1.0 kcal/mol

* * *

C[CH:1](/N=C(/F)[NH2:2])[S:3]CBr → BrC[SH:3].C/[CH:1]=N/C(F)=[NH:2] (fragmentation): broken C1-S3, N2-H4; formed S3-H4; activation energy 33.5 ± 0.6 kcal/mol, ΔE = 25.3 ± 0.6 kcal/mol

* * *

C/[O+]=[C:2](/C)[CH2:1]O → CO[CH:2](C)[CH:1]=[OH+] ([1,2] hydrogen shift): broken C1-H3; formed C2-H3; activation energy 25.9 ± 0.3 kcal/mol, ΔE = 7.0 ± 0.2 kcal/mol

C/[O+]=C(\C[OH:1])[CH3:2] → COC(C[OH2+:1])=[CH2:2] ([1,4] hydrogen shift): broken C2-H3; formed O1-H3; activation energy 38.2 ± 0.3 kcal/mol, ΔE = 16.9 ± 0.2 kcal/mol

C/[O+]=C(/C)[CH2:1][OH:2] → CO/C(C)=[CH:1]\[OH2+:2] ([1,2] hydrogen shift): broken C1-H3; formed O2-H3; activation energy 61.0 ± 0.3 kcal/mol, ΔE = 19.1 ± 0.2 kcal/mol

C/[O+]=[C:3](/C)[CH2:1][OH:2] → C/[O+]=[CH:3]/C.[CH2:1]=[O:2] (loss of formaldehyde): broken C1-C3, O2-H4; formed C3-H4; activation energy 76.6 ± 0.2 kcal/mol, ΔE = 13.2 ± 0.2 kcal/mol

* * *

C[C:2]1([CH3:1])C[C:3]1(Cl)C1=[N:4]S1 → C[C:2](C/[C:3](Cl)=C1/S[NH:4]1)=[CH2:1] (rearrangement): broken C1-H5, C2-C3; formed N4-H5; activation energy 33.4 ± 0.7 kcal/mol, ΔE = 1.3 ± 0.6 kcal/mol

CC1(C)C[C:1]1(Cl)[C:2]1=[N:3][S:4]1 → CC1(C)C[C:1]1(Cl)[N:3]=[C:2]=[S:4] (rearrangement): broken C1-C2, N3-S4; formed C1-N3; activation energy 39.0 ± 2.1 kcal/mol, ΔE = -34.6 ± 0.6 kcal/mol

CC1(C)C[C:1]1(Cl)[C:2]1=[N:3][S:4]1 → CC1(C)C[C:1]1(Cl)[S:4][C:2]#[N:3] (rearrangement): broken C1-C2, N3-S4; formed C1-S4; activation energy 40.2 ± 2.1 kcal/mol, ΔE = -29.6 ± 0.6 kcal/mol

C[C:2]1([CH3:1])C[C:3]1(Cl)C1=[N:4]S1 → C[CH:2]1C[C:3](Cl)=C2S[N:4]2[CH2:1]1 (rearrangement): broken C1-H5, C2-C3; formed C1-N4, C2-H5; activation energy 71.2 ± 0.6 kcal/mol, ΔE = -7.0 ± 0.6 kcal/mol

CC1(C)[CH2:1][C:2]1(C1=NS1)[Cl:3] → CC1(C)[CH:1]=[C:2]1C1=NS1.[ClH:3] (loss of hydrogen chloride): broken C1-H4, C2-Cl3; formed Cl3-H4; activation energy 82.0 ± 0.7 kcal/mol, ΔE = 41.0 ± 0.6 kcal/mol